Isomers, calculated energies in kcal/mol (gas phase, electronic energies; best shapes found; from a machine-learned potential, ±0.5 kcal/mol)

O=C=NC(Cl)Cl  0
O=C(Cl)/N=C/Cl  6
OC1(Cl)N=C1Cl  42

CC(C)C1=PCOC1  0
C[C@@H]1C[C@@]12COCP2  11
C=P[C@@]1(CO)C[C@H]1C  18